[1,3] hydrogen shift, calculated (gas phase, electronic energies; closed-shell steps only)

(barrier, reaction energy; kJ/mol)
CNC1=NC(C)=C=C(C)C1 → C=C1C=C(C)N=C(NC)C1: 196 ± 3, -183 ± 3
C=COC(=O)CCCl → C=CO/C(O)=C\CCl: 306 ± 2, 106 ± 2
C[C@@H](CN)[C@H](C=S)[C@@H](O)[SiH3] → C[C@@H](CN)[C@H](C[S-])C(=[OH+])[SiH3]: 228 ± 3, 166 ± 9
N#CC/C=N/N → N#C/C=C/NN: 253 ± 2, 12 ± 2
C=COC(=O)Cc1ccc(C)cc1 → C=CO/C(O)=C/c1ccc(C)cc1: 314 ± 2, 83 ± 2
CC(=O)C(S)=C=C(C)C → C=C(O)C(S)=C=C(C)C: 302 ± 3, 59 ± 3
NC1=C=NC=CC1=S → N=C1C=NC=CC1=S: 171 ± 9, -129 ± 9